Lowest calculated barriers found (gas phase, electronic energies; products apart; machine-learned potential, ±1.2 kJ/mol)

product, barrier, reaction energy (kJ/mol)

C=CCC1=CCO1
C=CCC(=O)C=C	116	-111  (ring opening)
C[C@H]1C[C@@]12C=CO2	246	38
C#C.C=C1CCO1	282	137  (loss of acetylene)
C#CCC=C.C=O	316	90  (retro-[2+2] cycloaddition)